Calculated reactions, lowest barriers found (electronic energies, gas phase; products apart)

reaction, barrier, reaction energy (kcal/mol)
C=C1CB(C)NCC1(Cl)OC>>C=C1CB(C)NC=C1OC.Cl,32.3 ± 0.8,13.5 ± 0.8
C=C1CB(C)NCC1(Cl)OC>>C=C1CB(C)NC1(CCl)OC,57.0 ± 0.8,1.6 ± 0.8
C=C1CB(C)NCC1(Cl)OC>>CO[C@@]1(Cl)CNB(C)[C@@H]2C[C@@H]21,69.3 ± 2.1,3.5 ± 0.8
C=C1CB(C)NCC1(Cl)OC>>C=C1CB(C)NC=C1Cl.CO,76.4 ± 0.8,13.4 ± 0.8
C=C1CB(C)NCC1(Cl)OC>>C#CC(Cl)(CNB(C)C)OC,114.8 ± 0.8,34.9 ± 0.8